Computed reactions, easiest found (gas phase, electronic energies; relative to separate molecules; products apart, ions in contact)

{"reactant": "C=C=c1ocnc1=C.C=CCCC=S", "reactions_kcal_mol": [{"product": "C=C1CC(CCC=S)Cc2ncoc21", "reaction_energy": -73.7, "barrier": 12.9, "error": 1.0, "type": "[4+2] cycloaddition"}, {"product": "C=C=C1OC=NC1(C)C/C=C/CC=S", "reaction_energy": -24.2, "barrier": 34.4, "error": 1.0, "type": "addition"}]}

{"reactant": "O=C1C=C(Cc2ccccc2)C([O-])(F)O1", "reactions_kcal_mol": [{"product": "O=C1OC([O-])=CC1(F)Cc1ccccc1", "reaction_energy": 2.1, "barrier": 12.9, "error": 1.1, "type": "[1,2] shift of a group"}, {"product": "O=C(F)/C=C(/Cc1ccccc1)C(=O)[O-]", "reaction_energy": 0.1, "barrier": 16.8, "error": 1.1}]}

{"reactant": "CC1N=C(NP)[BH2-][OH+]1", "reactions_kcal_mol": [{"product": "C/C=N/C([BH2-]O)=[NH+]\\P", "reaction_energy": 0.7, "barrier": 11.5, "error": 0.6, "type": "ring opening"}, {"product": "CC1N=C(NP)BO1.[H][H]", "reaction_energy": -10.1, "barrier": 32.2, "error": 0.6, "type": "loss of hydrogen"}, {"product": "CC1N/C(=[NH+]\\P)[BH2-]O1", "reaction_energy": -13.1, "barrier": 46.2, "error": 0.6, "type": "hydrogen shift"}, {"product": "BOC(C)/N=C/NP", "reaction_energy": -11.7, "barrier": 49.3, "error": 0.6}, {"product": "CC1N/C(=N/P)[BH2-][OH+]1", "reaction_energy": 11.6, "barrier": 51.6, "error": 0.6, "type": "[1,3] hydrogen shift"}, {"product": "C.P/[NH+]=C1/[BH2-]OC=N1", "reaction_energy": -8.7, "barrier": 67.5, "error": 0.6, "type": "loss of methane"}]}

{"reactant": "O=[N+]([O-])C/C([O-])=C/Cc1ccccc1", "reactions_kcal_mol": [{"product": "C(/Cc1ccccc1)=C1\\CO1.O=N[O-]", "reaction_energy": 31.9, "barrier": 36.1, "error": 1.1}, {"product": "[O-][N+]([O-])=C/C(O)=C/Cc1ccccc1", "reaction_energy": -7.3, "barrier": 37.6, "error": 1.0, "type": "[1,3] hydrogen shift"}]}

{"reactant": "OC1N=CCCSN1", "reactions_kcal_mol": [{"product": "N=CCCSNC=O", "reaction_energy": -5.2, "barrier": 44.0, "error": 0.6}, {"product": "NSCC/C=N\\C=O", "reaction_energy": 0.4, "barrier": 48.8, "error": 0.6}, {"product": "C1=NC=NSCC1.O", "reaction_energy": 11.9, "barrier": 57.8, "error": 0.6, "type": "loss of water"}, {"product": "N=CCCS/N=C/O", "reaction_energy": 3.0, "barrier": 59.9, "error": 0.6}]}

{"reactant": "COc1ccc(/C=C(/[O-])CNC(C)=O)cc1", "reactions_kcal_mol": [{"product": "COc1ccc(/C=C(/O)C/N=C(/C)[O-])cc1", "reaction_energy": 4.2, "barrier": 9.3, "error": 1.1, "type": "[1,4] hydrogen shift"}]}

{"reactant": "C/C=C(O)/C(=C\\O)C(C)(S)S", "reactions_kcal_mol": [{"product": "CC/C(O)=C(\\C=O)C(C)(S)S", "reaction_energy": -3.5, "barrier": 23.0, "error": 0.8, "type": "[1,5] hydrogen shift"}, {"product": "CC=C=C(C=O)C(C)(S)S.O", "reaction_energy": 22.2, "barrier": 43.2, "error": 0.8, "type": "loss of water"}, {"product": "C/C=C(O)/C(=C\\O)C(C)=S.S", "reaction_energy": 11.9, "barrier": 48.6, "error": 0.8, "type": "loss of hydrogen sulfide"}, {"product": "CCC(=O)/C(=C\\O)C(C)(S)S", "reaction_energy": -12.4, "barrier": 66.4, "error": 0.8, "type": "[1,3] hydrogen shift"}]}

{"reactant": "COC1=C(OC)N=NCC1", "reactions_kcal_mol": [{"product": "C=N/N=C(/OC)C(=C)OC", "reaction_energy": 2.2, "barrier": 35.3, "error": 0.7, "type": "ring opening"}, {"product": "COC1=NN=CCC1OC", "reaction_energy": -14.1, "barrier": 36.2, "error": 0.7, "type": "[1,5] hydrogen shift"}, {"product": "COC1=CCNN=C1OC", "reaction_energy": -13.0, "barrier": 40.9, "error": 0.7, "type": "[1,5] hydrogen shift"}, {"product": "CO[C@H]1N2N=CC[C@]12OC", "reaction_energy": 8.4, "barrier": 48.8, "error": 0.7}, {"product": "COC1(C)N=NCCC1=O", "reaction_energy": -18.3, "barrier": 52.0, "error": 2.1, "type": "[1,3] shift of a group"}, {"product": "COC1=C(OC)[N-][NH+]=CC1", "reaction_energy": 8.5, "barrier": 57.8, "error": 0.7, "type": "[1,2] hydrogen shift"}, {"product": "COC1=NN2C[C@H]2[C@H]1OC", "reaction_energy": 4.1, "barrier": 62.2, "error": 0.7}, {"product": "COC1=NNCCC12CO2", "reaction_energy": -10.7, "barrier": 66.9, "error": 0.7}]}